Addition: 25 computed examples (electronic energies, gas phase; relative to separate molecules; closed-shell steps only)

(reaction energy, barrier; kcal/mol)
C=[O+][O-].c1csc(C2CS2)c1 | OOC[S+]1[CH-]C1c1cccs1 | -1.4 ± 0.8 | 3.8 ± 0.8
N=CON=C=S.OC1=COCC1 | N[C@H](ON=C=S)[C@@H]1OCCC1=O | -31.9 ± 0.8 | 14.9 ± 0.8
O=[O+][O-].[SiH3]C1CS1 | OOO[SiH2]C1CS1 | -78.9 ± 0.5 | 15.6 ± 0.5
C=P.NC(=O)C1CS1 | CPOC(=N)C1CS1 | -20.8 ± 0.6 | 18.4 ± 0.6
CC(=O)C1CS1.Cl | C[C@](O)(Cl)[C@H]1CS1 | -7.5 ± 0.5 | 22.1 ± 0.5
C#CC1CS1.C=CO | O=CC/C=C/C1CS1 | -47.3 ± 0.6 | 26.9 ± 0.6
C=CC1CS1.C=CO | O=CCCCC1CS1 | -31.5 ± 0.6 | 30.6 ± 0.6
C=C=CC1SS1.CC(=N)C1=NC1 | CC(=N)C1(C/C=C\C2SS2)C=N1 | -36.2 ± 0.9 | 32.3 ± 0.9
CN(O)C(=O)Br.O=C1NC1O | CN(O)[C@](O)(Br)N1C(=O)[C@@H]1O | 1.8 ± 0.8 | 34.7 ± 0.8
C#CC1CS1.C#N | N=CC=C=C1CS1 | -7.3 ± 0.5 | 35.2 ± 0.5
C=CO.c1coc(C2CS2)c1 | O=CC[C@H]1C=C([C@@H]2CS2)OC1 | -14.8 ± 0.8 | 35.7 ± 0.8
C=C(F)N=C=O.S=C1C2=C(B2)ON1Cl | C/C(F)=N\C(=O)B1C2=C1C(=S)N(Cl)O2 | -20.0 ± 1.0 | 38.1 ± 1.2
C=C(F)C#CC.FCOCS | CC(F)=C=C(C)SCOCF | -23.4 ± 0.8 | 40.7 ± 0.8
C=P.NC(=O)C1CS1 | O=C(NCP)C1CS1 | -18.6 ± 0.6 | 48.3 ± 0.6
C=CC=C.NCC1CS1 | C=CCCNCC1CS1 | -13.6 ± 0.6 | 51.7 ± 0.6
C1=CCC=C1.O=C(O)C1CS1 | O=C(O)[C@]1([C@H]2C=CCC2)CS1 | -22.2 ± 0.8 | 52.6 ± 0.8
C#CCC1CS1.c1c[nH]cn1 | C1=NC=N[C@H]1/C=C/C[C@@H]1CS1 | -19.8 ± 0.8 | 52.9 ± 0.8
BO.N#Cc1ccc(C2CS2)cc1 | BOC(=N)c1ccc(C2CS2)cc1 | -3.7 ± 0.9 | 53.1 ± 0.9
C=CC1CS1.O | C[C@H](O)[C@H]1CS1 | -16.6 ± 0.4 | 55.5 ± 0.4
C=C(C)C1CS1.NO | C[C@H](CNO)[C@H]1CS1 | -19.7 ± 0.6 | 56.5 ± 0.6
C=CC1CS1.CC(=O)O | CC(=O)OCCC1CS1 | -15.0 ± 0.6 | 56.5 ± 0.6
FC(F)C1CS1.c1cc[nH]c1 | FC(F)[C@H]1S[C@H]1[C@@H]1C=CCN1 | 2.7 ± 0.8 | 64.0 ± 0.8
BO.c1ccc(CC2CS2)cc1 | BO[C@H]1C=C(C[C@@H]2CS2)C=CC1 | 19.9 ± 0.8 | 64.6 ± 0.9
FC(F)C1CS1.c1cc[nH]c1 | FC(F)([C@H]1C=CCN1)[C@@H]1CS1 | -0.2 ± 0.8 | 65.5 ± 0.8
C#CC1CS1.Nc1ccccc1 | C#C[C@]1([C@H]2C=CCC=C2N)CS1 | 8.1 ± 0.8 | 79.3 ± 0.9